Calculated reaction path (electronic energies, gas phase; ±0.7 kcal/mol)

C=CBCS(C)=O → C=C/[BH-]=C\[S+](C)O ([1,3] hydrogen shift)

Reactant (Å):
B 0.6 1.0 0.7
C -0.7 0.5 -0.0
C 1.9 0.3 0.6
C 3.0 0.8 1.3
S -0.5 -1.0 -1.0
C -2.2 -1.2 -1.5
O -0.3 -2.1 0.0
H 0.5 2.0 1.3
H -1.1 1.3 -0.7
H -1.5 0.3 0.7
H 2.1 -0.7 0.1
H 4.0 0.4 1.3
H 2.9 1.8 1.8
H -2.5 -0.4 -2.1
H -2.3 -2.1 -2.0
H -2.9 -1.3 -0.6

Transition state (Å), 36.8 kcal/mol above it:
B 0.5 1.0 0.7
C -0.7 0.4 0.0
C 1.9 0.4 0.6
C 3.0 1.0 1.2
S -0.5 -1.1 -0.9
C -2.1 -1.1 -1.7
O -0.8 -1.9 0.4
H 0.4 2.0 1.3
H -1.6 1.0 -0.2
H -0.9 -0.7 0.9
H 2.1 -0.5 0.0
H 4.0 0.6 1.2
H 2.8 1.9 1.8
H -2.1 -0.4 -2.5
H -2.2 -2.1 -2.1
H -2.9 -0.9 -1.0

Product (Å), at 9.7 kcal/mol:
B 0.5 1.2 0.5
C -0.8 0.5 0.2
C 1.9 0.6 0.4
C 3.0 1.3 0.8
S -0.6 -1.0 -0.4
C -2.0 -1.2 -1.6
O -1.3 -2.1 0.6
H 0.4 2.4 1.0
H -1.8 0.9 0.3
H -0.8 -2.2 1.4
H 2.1 -0.4 0.0
H 4.0 1.0 0.7
H 2.9 2.3 1.2
H -1.8 -0.6 -2.4
H -2.1 -2.3 -1.8
H -2.9 -0.9 -1.1

Changing bonds at start, saddle and product (Å; atoms numbered as listed): C2–H10 1.10, 1.46, 2.95; O7–H10 2.81, 1.28, 0.96


CO/C(=N\O)C(=O)OCO → C=O.CO/C(=N\O)C(=O)O (loss of formaldehyde)

Reactant (Å):
C -0.8 2.8 -0.4
O 0.0 1.6 -0.7
C 0.1 0.7 0.2
N 0.3 0.7 1.5
O 0.5 2.1 1.9
C -0.0 -0.7 -0.4
O -0.5 -0.9 -1.4
O 0.5 -1.7 0.4
C 0.3 -3.0 -0.1
O 1.0 -3.3 -1.2
H -1.1 3.1 -1.4
H -0.2 3.5 0.1
H -1.6 2.5 0.2
H 0.6 1.9 2.8
H 0.6 -3.7 0.7
H -0.8 -3.1 -0.3
H 0.6 -2.8 -1.9

Transition state (Å), 24.5 kcal/mol above it:
C -0.7 2.7 -0.5
O 0.1 1.6 -0.7
C 0.2 0.7 0.3
N 0.3 0.8 1.5
O 0.4 2.2 1.9
C 0.2 -0.8 -0.2
O -0.1 -1.0 -1.4
O 0.4 -1.7 0.6
C 0.3 -3.3 -0.2
O 0.7 -3.2 -1.4
H -1.1 3.0 -1.5
H -0.2 3.5 -0.1
H -1.6 2.4 0.1
H 0.5 2.1 2.8
H 0.9 -3.9 0.5
H -0.8 -3.3 -0.0
H 0.2 -2.1 -1.6

Product (Å), at 7.9 kcal/mol:
C -0.7 2.8 -0.7
O 0.2 1.7 -0.6
C 0.1 0.9 0.4
N -0.1 1.2 1.7
O -0.1 2.6 1.9
C 0.2 -0.6 0.1
O 0.1 -0.8 -1.2
O 0.4 -1.4 1.0
C 0.6 -4.2 -0.5
O 0.4 -3.5 -1.5
H -0.8 3.0 -1.8
H -0.4 3.7 -0.2
H -1.7 2.5 -0.3
H -0.2 2.6 2.9
H 0.7 -5.3 -0.5
H 0.6 -3.7 0.5
H 0.2 -1.8 -1.3

Bond lengths, start to saddle to product (Å; atoms in order): O8–C9 1.44, 1.82, 3.13; O10–H17 0.96, 1.27, 1.76; O7–H17 2.21, 1.15, 0.98


C=C/C(C(=S)C(=O)F)=C(\N)O → C=CC1=C(C(=O)F)SC1(N)O (ring closure (ring of 4))

Reactant (Å):
C 1.0 -1.8 -0.7
C 0.1 -1.2 -0.0
C -0.1 0.2 0.1
C 0.2 1.1 -1.1
S 0.6 2.6 -1.2
C -0.1 0.4 -2.4
O -1.2 0.0 -2.7
F 1.0 0.3 -3.2
C -0.4 0.7 1.3
N -0.4 -0.0 2.5
O -0.8 2.0 1.5
H 1.8 -1.3 -1.2
H 1.0 -2.9 -0.8
H -0.7 -1.8 0.4
H -0.1 -1.0 2.4
H -1.1 0.2 3.1
H -0.6 2.3 2.4

Transition state (Å), 15.8 kcal/mol above it:
C 0.0 -2.3 -0.8
C -0.6 -1.4 -0.0
C -0.2 0.1 0.0
C 0.3 0.9 -0.9
S 0.9 2.4 -0.4
C 0.4 0.5 -2.3
O -0.4 0.3 -3.1
F 1.7 0.5 -2.8
C -0.4 0.8 1.3
N 0.4 0.5 2.3
O -1.4 1.5 1.5
H 0.9 -2.0 -1.5
H -0.3 -3.3 -0.9
H -1.4 -1.7 0.6
H 1.3 -0.0 2.1
H 0.4 1.0 3.2
H -1.4 2.1 2.3

Product (Å), at 2.7 kcal/mol:
C -0.9 -2.2 -0.9
C -0.8 -1.3 0.0
C -0.1 0.0 -0.0
C 0.6 0.7 -0.9
S 0.9 2.2 -0.0
C 1.1 0.4 -2.3
O 0.9 -0.5 -2.9
F 1.9 1.4 -2.7
C -0.1 1.0 1.1
N 0.5 0.5 2.3
O -1.3 1.6 1.5
H -0.5 -2.0 -1.9
H -1.4 -3.1 -0.8
H -1.3 -1.4 1.0
H 1.3 -0.1 2.0
H 0.9 1.3 2.9
H -1.5 1.2 2.3

Bond lengths, start to saddle to product (Å; atoms in order): S5–C9 3.28, 2.63, 1.91